[R]CSC(=O)CC#CC ([1,3] hydrogen shift): calculated barriers against R (gas phase, electronic energies; closed-shell steps only; lowest routes found; ±3 kJ/mol)

R = acetamido: CC#CCC(=O)SCNC(C)=O → CC#C/C=C(/O)SCNC(C)=O

| R | barrier (kJ/mol) | reaction energy (kJ/mol) |
|---|---|---|
| methyl | 267 | +60 |
| acetamido | 270 | +65 |
| H | 273 | +69 |
| trifluoromethyl | 274 | +60 |
| mercapto | 275 | +63 |
| methoxycarbonyl | 277 | +70 |